Computed reactant, transition state and product (gas phase, electronic energies; from a machine-learned potential, ±0.6 kcal/mol)

C=C=C=C(C)NCN → C=C=CC(C)=N.C=N

18
reactant, positions in Å
C -1.68 -0.04 2.85
C -1.21 -0.21 1.63
C -0.74 -0.38 0.46
C -0.23 -0.58 -0.75
C -0.42 -1.87 -1.49
N 0.48 0.39 -1.43
C 0.91 1.59 -0.74
N 1.88 1.44 0.33
H -1.50 0.88 3.39
H -2.27 -0.81 3.33
H -1.05 -2.55 -0.93
H 0.54 -2.35 -1.66
H -0.88 -1.68 -2.46
H 1.09 0.04 -2.14
H 0.02 2.06 -0.32
H 1.33 2.26 -1.49
H 1.50 0.86 1.07
H 2.73 1.01 0.00

18
transition state, 42.6 kcal/mol above the reactant
C -1.59 -0.81 2.69
C -0.78 -0.49 1.71
C 0.05 -0.09 0.79
C -0.12 -0.31 -0.62
C -0.62 -1.62 -1.15
N 0.28 0.64 -1.42
C 1.22 1.90 -0.90
N 1.92 1.64 0.24
H -2.31 -0.09 3.07
H -1.57 -1.80 3.14
H -1.54 -1.88 -0.63
H 0.12 -2.39 -0.94
H -0.80 -1.58 -2.22
H 0.26 0.43 -2.41
H 0.45 2.67 -0.78
H 1.79 2.07 -1.82
H 1.00 0.70 0.89
H 2.73 1.08 0.01

18
product, +6.7 kcal/mol relative to the reactant
C -1.17 -1.51 2.54
C -0.66 -0.81 1.56
C -0.16 -0.11 0.57
C -0.48 -0.38 -0.84
C -1.43 -1.50 -1.14
N 0.07 0.37 -1.72
C 2.07 2.58 -0.59
N 2.53 2.27 0.56
H -2.09 -1.22 3.02
H -0.66 -2.39 2.91
H -2.40 -1.31 -0.70
H -1.06 -2.44 -0.71
H -1.54 -1.63 -2.22
H -0.23 0.08 -2.65
H 1.05 2.95 -0.66
H 2.62 2.49 -1.52
H 0.53 0.70 0.78
H 3.49 1.93 0.47

Changing bonds at start, saddle and product (Å; atoms numbered as listed): N6–C7 1.45, 1.66, 3.19; N8–H17 1.01, 1.46, 2.55; C3–H17 2.63, 1.25, 1.08